Substituent effects on [R]C(Cl)CCC(F)(F)F (loss of hydrogen chloride), computed (gas phase, electronic energies; closed-shell steps only; lowest routes found; ±0.7 kcal/mol)

R = methoxy: COC(Cl)CCC(F)(F)F → CO/C=C/CC(F)(F)F.Cl

barrier, kcal/mol
COC(Cl)CCC(F)(F)F → CO/C=C/CC(F)(F)F.Cl: 42
CC(=O)CC(Cl)CCC(F)(F)F → CC(=O)C/C=C/CC(F)(F)F.Cl: 58
FC(F)(F)CCC(Cl)Br → Cl.FC(F)(F)C/C=C/Br: 61
FC(F)(F)CCCCl → C=CCC(F)(F)F.Cl: 62
COC(=O)C(Cl)CCC(F)(F)F → COC(=O)/C=C/CC(F)(F)F.Cl: 63